Computed reactant, transition state and product (gas phase, no zero-point energy; from a machine-learned potential, ±2 kJ/mol)

C=C=CC(C)OBC → C=C[C@@H]1B(C)O[C@H]1C

Reactant (Å):
C -3.1 -1.5 0.8
C -1.9 -1.1 0.5
C -0.7 -0.7 0.1
C -0.5 0.5 -0.7
C 0.4 0.2 -2.0
O 0.1 1.6 0.0
B 1.2 1.6 0.8
C 2.2 0.3 1.0
H -3.5 -1.2 1.7
H -3.6 -2.2 0.2
H 0.2 -1.3 0.4
H -1.4 0.9 -1.0
H 0.5 1.2 -2.5
H 1.3 -0.2 -1.7
H -0.2 -0.5 -2.6
H 1.5 2.6 1.3
H 3.2 0.7 1.2
H 1.9 -0.1 2.0
H 2.2 -0.4 0.3

Transition state (Å), 143 kJ/mol above it:
C -2.2 -0.3 1.8
C -1.2 -0.2 0.9
C -0.6 -0.6 -0.2
C -0.4 0.4 -1.3
C 0.5 -0.1 -2.5
O 0.3 1.4 -0.6
B 0.4 0.6 0.6
C 1.8 0.1 1.3
H -2.1 0.2 2.7
H -3.0 -0.9 1.6
H -0.2 -1.6 -0.3
H -1.3 0.8 -1.7
H 0.7 0.7 -3.2
H 1.4 -0.5 -2.1
H -0.1 -0.8 -3.0
H -0.4 1.0 1.5
H 2.3 1.0 1.7
H 1.6 -0.6 2.1
H 2.4 -0.3 0.5

Product (Å), at -106 kJ/mol:
C -2.0 -1.2 1.5
C -1.3 -0.2 1.0
C -0.2 -0.3 0.0
C -0.3 0.7 -1.1
C -0.2 0.2 -2.5
O 1.0 1.3 -0.8
B 1.1 0.5 0.3
C 2.3 0.4 1.4
H -2.8 -1.1 2.3
H -1.8 -2.2 1.2
H -0.1 -1.3 -0.3
H -1.0 1.5 -1.0
H -0.1 1.0 -3.2
H 0.5 -0.6 -2.6
H -1.2 -0.3 -2.8
H -1.6 0.8 1.4
H 3.0 1.2 1.2
H 1.9 0.6 2.4
H 2.8 -0.5 1.4

Changing bonds at start, saddle and product (Å; atoms numbered as listed): B7–H16 1.20, 1.26, 2.94; C2–H16 5.09, 1.61, 1.09; C3–B7 3.06, 1.80, 1.60


CB(NN)C(C)=C=S → CB(NN)C1CC1=S

Reactant (Å):
C 0.6 1.9 -0.1
B 0.2 0.4 0.0
N 0.7 -0.4 1.1
N 1.6 0.1 2.0
C -0.8 -0.3 -0.9
C -1.2 -1.8 -0.7
C -1.4 0.4 -1.9
S -2.0 1.2 -3.0
H 1.7 2.0 -0.2
H 0.2 2.4 -1.0
H 0.3 2.5 0.8
H 0.4 -1.4 1.2
H 1.3 0.0 2.9
H 2.5 -0.5 2.0
H -1.7 -1.9 0.2
H -0.3 -2.4 -0.8
H -1.9 -2.1 -1.5

Transition state (Å), 278 kJ/mol above it:
C 0.9 1.8 -0.2
B 0.5 0.3 0.0
N 0.8 -0.5 1.1
N 1.6 0.1 2.2
C -0.3 -0.3 -1.1
C -1.7 -1.5 -1.1
C -1.6 -0.1 -1.6
S -2.6 1.0 -2.3
H 2.0 1.9 -0.3
H 0.4 2.3 -1.0
H 0.6 2.4 0.7
H 0.6 -1.4 1.2
H 1.1 -0.0 3.0
H 2.5 -0.4 2.2
H -2.3 -1.6 -0.1
H -0.4 -1.6 -0.9
H -1.7 -2.3 -1.7

Product (Å), at 87 kJ/mol:
C 1.4 1.5 -0.3
B 0.5 0.2 0.0
N 0.2 -0.2 1.3
N 0.6 0.5 2.5
C -0.1 -0.6 -1.2
C -1.2 -1.7 -1.0
C -1.5 -0.3 -1.6
S -2.6 0.7 -2.1
H 2.3 1.2 -0.8
H 0.9 2.2 -1.0
H 1.7 2.0 0.6
H -0.4 -1.0 1.5
H -0.3 0.8 3.0
H 1.1 -0.1 3.1
H -1.6 -1.9 -0.0
H 0.6 -0.8 -2.0
H -1.2 -2.5 -1.7

Changing bonds at start, saddle and product (Å; atoms numbered as listed): C6–H16 1.09, 1.31, 2.23; C5–H16 2.15, 1.27, 1.09; C6–C7 2.45, 1.50, 1.46


C=C(C)NC(=O)O → C=C(C)N.O=C=O (loss of carbon dioxide)

Reactant (Å):
O -0.6 -2.1 -1.1
C -1.0 -0.9 -1.6
O -1.6 -0.8 -2.6
N -0.6 0.2 -0.8
C 0.0 0.3 0.4
C 1.0 1.4 0.5
C -0.1 -0.6 1.4
H -0.0 -2.0 -0.3
H -0.8 1.1 -1.3
H 1.8 1.3 -0.2
H 1.5 1.4 1.5
H 0.5 2.3 0.4
H 0.5 -0.6 2.3
H -0.9 -1.4 1.4

Transition state (Å), 166 kJ/mol above it:
O -0.3 -2.2 -1.7
C -1.1 -1.3 -1.3
O -2.3 -1.1 -1.1
N -0.0 -0.2 -0.9
C 0.1 0.3 0.4
C 1.1 1.4 0.6
C -0.6 -0.3 1.4
H 0.5 -1.3 -1.3
H -0.0 0.5 -1.6
H 2.1 1.0 0.3
H 1.2 1.7 1.6
H 0.8 2.2 -0.0
H -0.5 0.1 2.4
H -1.4 -1.0 1.2

Product (Å), at -37 kJ/mol:
O -1.7 -2.1 -1.3
C -2.1 -1.0 -1.2
O -2.4 0.1 -1.1
N 0.8 -0.3 -1.0
C 0.5 0.1 0.3
C 0.3 1.5 0.6
C 0.3 -0.9 1.3
H 1.2 -1.2 -1.1
H 1.4 0.4 -1.5
H 1.3 2.1 0.4
H 0.0 1.7 1.6
H -0.4 1.9 -0.1
H -0.0 -0.6 2.2
H 0.4 -1.9 1.0

Bond lengths, start to saddle to product (Å; atoms in order): O1–H8 0.97, 1.30, 3.05; C2–N4 1.38, 1.57, 2.97; N4–H8 2.30, 1.26, 1.01